Lowest calculated barriers found (gas phase, electronic energies; reactants and products apart; closed-shell steps only; from a machine-learned potential)

Reactions of C=C(CN)OC(C)NC

| product | barrier (kcal/mol) | reaction energy (kcal/mol) | kind |
|---|---|---|---|
| C/C=N\C.CC(=O)CN | 29.7 ± 0.6 | 1.2 ± 0.6 |  |
| C/C=N\C.C=C(O)CN | 38.0 ± 0.6 | 11.1 ± 0.6 |  |
| C=C(O)CN.C=CNC | 41.8 ± 0.6 | 12.0 ± 0.6 |  |
| C=COC(=C)CN.CN | 70.0 ± 0.6 | 22.9 ± 0.6 | loss of methylamine |
| C=CCN.C=N.CC=O | 81.0 ± 0.6 | 30.5 ± 0.6 |  |
| CC=N.CCC(=O)CN | 89.3 ± 0.6 | -6.5 ± 0.6 |  |

Reactions of CCN1CSC1

| product | barrier (kcal/mol) | reaction energy (kcal/mol) | kind |
|---|---|---|---|
| C=[N+](CC)C[S-] | 28.5 ± 0.4 | 17.6 ± 0.4 | ring opening |
| C=NCC.C=S | 56.9 ± 2.0 | 18.3 ± 0.4 | retro-[2+2] cycloaddition |

Reactions of NCC1(S)CCNC1=S

| product | barrier (kcal/mol) | reaction energy (kcal/mol) | kind |
|---|---|---|---|
| NC[C@@]12CCN[C@]1(S)S2 | 29.9 ± 0.6 | 18.8 ± 0.6 |  |
| NC[C@@]12CC[NH2+][C@]1([S-])S2 | 42.0 ± 0.6 | 32.4 ± 0.6 |  |
| NCC1(S)CCN=C1S | 43.9 ± 0.6 | 14.4 ± 0.6 | [1,3] hydrogen shift |
| C=N.SC1=C(S)NCC1 | 50.2 ± 0.6 | 45.5 ± 0.6 |  |
| CCNC(=S)C(=S)CN | 85.1 ± 0.6 | 16.4 ± 0.6 |  |

Reactions of O=NC[SiH3].OCC(=S)CO

| product | barrier (kcal/mol) | reaction energy (kcal/mol) | kind |
|---|---|---|---|
| OCC(CO)SO/N=C/[SiH3] | 32.5 ± 0.7 | -18.4 ± 0.7 | addition |
| O=NSC(CO)(CO)C[SiH3] | 36.4 ± 0.7 | -24.3 ± 0.7 |  |

Reactions of N=C1CSC1.O=S=C1NC1=O

| product | barrier (kcal/mol) | reaction energy (kcal/mol) | kind |
|---|---|---|---|
| O=C1NC12NC1(CSC1)OS2 | 13.6 ± 0.8 | -35.2 ± 0.8 | [3+2] cycloaddition |
| N#CCSCC(=O)C(=N)SO | 54.9 ± 0.8 | -70.2 ± 0.8 |  |

Reactions of C=CC(F)/C(C)=N\CO

| product | barrier (kcal/mol) | reaction energy (kcal/mol) | kind |
|---|---|---|---|
| C[C@@H]1[C@H](F)[C@]1(C)/N=C/O | 36.6 ± 0.6 | -4.2 ± 0.6 |  |
| C=C/C=C(C)/N=C/O.F | 65.4 ± 0.7 | -7.4 ± 0.6 | loss of hydrogen fluoride |
| C#C.C/C(=C/F)NCO | 75.7 ± 0.6 | 40.0 ± 0.6 | loss of acetylene |

Reactions of CNC(C)(CC#N)OC

| product | barrier (kcal/mol) | reaction energy (kcal/mol) | kind |
|---|---|---|---|
| C=C(CC#N)NC.CO | 55.7 ± 0.6 | 16.1 ± 0.6 | loss of methanol |
| C/N=C(\C)OC.CC#N | 58.9 ± 0.6 | 6.3 ± 0.6 |  |
| COC1(C)CC(=N)N1C | 89.0 ± 0.6 | 6.6 ± 0.6 |  |
| CNC(C)(C=C=N)OC | 93.2 ± 0.6 | 26.5 ± 0.6 |  |
| C.C/N=C(/CC#N)OC | 102.6 ± 0.6 | 14.2 ± 0.6 | loss of methane |

Reactions of CC/C([BH2-][s+]1sccc1=N)=N/N

| product | barrier (kcal/mol) | reaction energy (kcal/mol) | kind |
|---|---|---|---|
| CC/C(=N/N)[BH-]1S[S+]1CC=C=N | 51.9 ± 1.1 | -3.8 ± 0.9 |  |

Reactions of FC1=CC2(CC1)CO2

| product | barrier (kcal/mol) | reaction energy (kcal/mol) | kind |
|---|---|---|---|
| O=CC1C=C(F)CC1 | 47.1 ± 2.1 | -18.7 ± 0.6 |  |
| OCC1=CCC(F)=C1 | 54.7 ± 0.6 | -10.9 ± 0.6 |  |
| OCC1=CC(F)=CC1 | 56.5 ± 0.6 | -11.8 ± 0.6 |  |
| COC1=CC(F)=CC1 | 71.8 ± 0.6 | -6.3 ± 0.6 |  |

Reactions of CN(C)C[Si](C)(C)Cl

| product | barrier (kcal/mol) | reaction energy (kcal/mol) | kind |
|---|---|---|---|
| CN(C)C=[Si](C)C.Cl | 78.6 ± 0.6 | 75.6 ± 0.6 | loss of hydrogen chloride |
| CC[Si](C)(Cl)N(C)C | 82.3 ± 0.6 | -19.8 ± 0.6 |  |
| C.CN(C)/C=[Si](/C)Cl | 92.6 ± 0.6 | 49.1 ± 0.6 | loss of methane |
| C.CN(C)/C=[Si](\C)Cl | 93.6 ± 0.6 | 49.9 ± 0.6 | loss of methane |
| CN(C)C[SiH](C)CCl | 99.5 ± 0.6 | 44.3 ± 0.6 |  |

Reactions of C=C(ON)/C(C)=C(\C)Cl

| product | barrier (kcal/mol) | reaction energy (kcal/mol) | kind |
|---|---|---|---|
| C=C(Cl)/C(C)=C(\C)ON | 39.1 ± 0.6 | 2.2 ± 0.6 | [1,5] hydrogen shift |
| CC1=C(ON)CC1(C)Cl | 41.1 ± 0.6 | 2.3 ± 0.6 | ring closure (ring of 4) |
| C=C=C(C)C(C)Cl.N=O | 62.8 ± 0.7 | 39.8 ± 0.6 |  |

Reactions of COC(N)(OC)C(C)O

| product | barrier (kcal/mol) | reaction energy (kcal/mol) | kind |
|---|---|---|---|
| CO.COC(=N)C(C)O | 43.0 ± 0.6 | 8.3 ± 0.7 | loss of methanol |
| CO.CO/C(N)=C(/C)O | 60.3 ± 0.7 | 21.0 ± 0.6 | loss of methanol |
| CN.COC(=O)C(C)O | 65.5 ± 0.6 | -7.1 ± 0.6 | loss of methylamine |
| CC(O)C(N)=O.COC | 70.5 ± 0.6 | -5.1 ± 0.6 |  |
| COC([NH3+])(OC)[C-](C)O | 78.9 ± 0.7 | 73.6 ± 0.7 | [1,3] hydrogen shift |
| COC(N)(OC)C(C)=O.[H][H] | 88.2 ± 0.6 | 23.5 ± 0.6 | loss of hydrogen |
| C.COC(N)(C=O)OC | 89.1 ± 0.7 | 15.4 ± 0.6 | loss of methane |